Computed reactant, transition state and product (gas phase, no zero-point energy; from a machine-learned potential, ±1.4 kcal/mol)

CC1SC(Br)=C1N1ON1C → CC1SC(Br)=C1/N=[N+](/C)[O-] (ring opening)

Reactant (Å):
C 1.46 1.03 -1.38
C 1.51 0.43 0.00
S 2.34 1.50 1.29
C 0.69 1.24 1.86
Br -0.10 1.86 3.41
C 0.26 0.49 0.84
N -1.01 -0.10 0.69
O -1.52 0.20 -0.68
N -0.97 -1.10 -0.34
C -2.08 -2.03 -0.14
H 0.87 0.39 -2.03
H 2.46 1.12 -1.79
H 1.00 2.02 -1.35
H 1.97 -0.55 0.02
H -2.37 -2.40 -1.12
H -1.70 -2.85 0.46
H -2.92 -1.54 0.35

Transition state (Å), 9.1 kcal/mol above it:
C 1.44 0.98 -1.30
C 1.47 0.35 0.08
S 2.32 1.40 1.37
C 0.69 1.27 1.91
Br -0.10 1.98 3.41
C 0.20 0.45 0.90
N -0.99 -0.09 0.79
O -1.78 0.21 -0.98
N -1.07 -0.84 -0.46
C -1.96 -1.98 -0.23
H 0.81 0.37 -1.95
H 2.44 1.04 -1.72
H 1.02 1.98 -1.25
H 1.90 -0.65 0.08
H -2.21 -2.38 -1.21
H -1.41 -2.72 0.35
H -2.86 -1.66 0.30

Product (Å), at -51.2 kcal/mol:
C 1.23 1.24 -1.42
C 1.51 0.56 -0.10
S 2.32 1.70 1.14
C 0.80 1.21 1.85
Br 0.10 1.66 3.51
C 0.35 0.40 0.86
N -0.84 -0.29 0.87
O -0.20 -1.45 -0.96
N -1.00 -1.15 -0.05
C -2.28 -1.88 -0.03
H 0.68 0.56 -2.07
H 2.17 1.51 -1.92
H 0.65 2.15 -1.27
H 2.10 -0.34 -0.20
H -2.77 -1.70 -0.98
H -2.04 -2.94 0.06
H -2.87 -1.53 0.80

Changing bonds at start, saddle and product (Å; atoms numbered as listed): N7-O8 1.49, 1.96, 2.27